Calculated barriers (gas phase, no zero-point energy; closed-shell steps only)

Reactions of C[C@@H](Br)[C@@](C)(CO)[C@@H](N)O

| product | barrier (kcal/mol) |
|---|---|
| C[C@@H](Br)[C@](C)(C=O)CO.N | 42.7 ± 0.7 |
| C=O.C[C@H]([C@@H](N)O)[C@@H](C)Br | 94.9 ± 0.7 |

---

Reactions of CC1CCSC1(C)C

| product | barrier (kcal/mol) |
|---|---|
| C=C(C)C(C)CCS | 66.8 ± 0.6 |
| CC(C)C(C)CC=S | 74.4 ± 2.1 |
| C=CC(C)C(C)(C)S | 78.7 ± 2.1 |